Addition, calculated (electronic energies, gas phase; relative to separate molecules; closed-shell steps only; from a machine-learned potential)

(barrier, reaction energy; kcal/mol)
C#CC1=CC(=O)C=CC1=O.O=[O+][O-] → C#CC1=CC(=O)C(OOO)=CC1=O: 35.9 ± 2.1, -46.3 ± 0.5
C/N=C\C(=N)F.F[C@H]1O[C@@H]2P[C@H]12 → C/N=C\[C@@H](F)NP1[C@@H]2[C@@H](F)O[C@@H]21: 56.9 ± 0.9, -20.9 ± 0.8
CC(C)/N=C\F.NC/C=C/ON → CC(C)N[C@H](F)[C@@H](/C=C/N)ON: 41.0 ± 0.8, -24.7 ± 0.8
BN(C)CC.CSC(=N)NN → CCN(C)BNC(NN)SC: 32.5 ± 0.8, -34.0 ± 0.8
C=CCC1=CC(=O)C=CC1=O.C=P → C=CC[C@H]1C(=O)C=CC(=O)[C@@H]1P=C: 23.7 ± 0.9, -19.7 ± 0.9
CSC1=CC(=O)C=CC1=O.S → CS[C@H]1C(=O)C=CC(=O)[C@@H]1S: 55.5 ± 0.8, -10.5 ± 0.8
Br.O=C1C=CC(=O)C([N+](=O)[O-])=C1 → O=C1C=C([N+](=O)[O-])C(=O)C(Br)C1: 42.7 ± 0.9, -13.9 ± 0.9
O=C1C=CC(=O)C(C(F)F)=C1.O=[O+][O-] → O=C1C=C(C(F)F)C(=O)C=C1OOO: 36.4 ± 2.3, -45.8 ± 1.0
C=CC(=C)C.O=C1C=CC(=O)C(O)=C1 → C=C=C(C)CC1(O)CC(=O)C=CC1=O: 50.3 ± 0.6, -0.2 ± 0.6
B.CC#CC1=CC(=O)C=CC1=O → BC1(C#CC)CC(=O)C=CC1=O: -3.5 ± 0.9, -23.4 ± 0.8
C#CC/N=N/C.CS/C(C)=N\O → C/N=N/C/C=C/C(C)(N=O)SC: 40.4 ± 0.8, -23.1 ± 0.8
Cl.NC(=O)C1=CC(=O)C=CC1=O → NC(O)(Cl)C1=CC(=O)C=CC1=O: 13.2 ± 0.8, 7.5 ± 0.8
Br.O=C1C=CC(=O)C(Br)=C1 → O=C1C=CC(O)(Br)C(Br)=C1: 22.7 ± 0.7, -7.8 ± 0.7
N.O=C1C=CC(=O)C(CO)=C1 → NC1C=C(O)C(CO)=CC1=O: 62.8 ± 0.8, -1.1 ± 0.8
CC(C)C1=CC(=O)C=CC1=O.O=[O+][O-] → CC(C)C1=C(OOO)C(=O)C=CC1=O: 34.8 ± 2.2, -45.5 ± 0.6
C=CC(F)C=O.F/C=C1/OC1F → O=C/C(F)=C/C[C@H](F)[C@@H]1O[C@H]1F: 33.8 ± 0.9, -45.9 ± 0.8
C=CO.N#CC1=CC(=O)C=CC1=O → O=CC/N=C/C1=CC(=O)C=CC1=O: 42.9 ± 0.9, -12.0 ± 0.9
Nc1ccccc1.O=C1C=CC(=O)C(Br)=C1 → N=C1C=CC=C[C@H]1[C@@H]1CC(=O)C=C(Br)C1=O: 32.6 ± 1.1, 6.5 ± 1.1
CNC.O=C1C=CC(=O)C(S)=C1 → C[NH+](C)C1C=C([O-])C(S)=CC1=O: 10.9 ± 0.9, 10.5 ± 0.9
C1=CCC=C1.O=C1C=CC(=O)C(C2CC2)=C1 → O=C1CC(C2C=CC=C2)C(=O)C=C1C1CC1: 27.6 ± 0.6, -20.4 ± 0.6
CC/C(Cl)=C/N.CPC1CON1 → CC[C@H](Cl)[C@@H](N)[C@H]1ON[C@H]1PC: 84.0 ± 1.0, -23.7 ± 0.8
CBC.O=C1C=CC(=O)C([N+](=O)[O-])=C1 → CB(C)O/[N+]([O-])=C1\CC(=O)C=CC1=O: 7.6 ± 1.0, -53.8 ± 1.0
Br.CC(C)(C)C1=CC(=O)C=CC1=O → CC(C)(C)[C@H]1C(=O)C=CC(=O)[C@@H]1Br: 41.6 ± 0.9, -10.9 ± 0.9
CNC.O=C1C=CC(=O)C(CC(=O)O)=C1 → CN(C)C1CC(=O)C=C(CC(=O)O)C1=O: 32.6 ± 1.1, -15.7 ± 1.1
BrC1C=CP1.C/C(F)=C(\O)P → C[C@](F)(C(=O)P)[C@H]1C[C@@H](Br)P1: 24.0 ± 0.8, -41.3 ± 0.8